Computed reactant, transition state and product (gas phase, no zero-point energy; ±0.3 kcal/mol)

COC(C)C(=O)[O-] → CO/C(C)=C(\[O-])O ([1,3] hydrogen shift)

14
reactant, positions in Å
C -1.214 1.342 -0.314
C -0.400 0.171 0.198
C -0.960 -1.150 -0.410
O -0.340 -1.650 -1.371
O -2.015 -1.531 0.147
O 0.961 0.464 -0.099
C 1.823 -0.538 0.374
H -0.866 2.279 0.124
H -2.260 1.185 -0.065
H -1.111 1.404 -1.399
H -0.508 0.090 1.288
H 1.688 -0.689 1.454
H 2.844 -0.201 0.193
H 1.643 -1.480 -0.144

14
transition state, 55.6 kcal/mol above the reactant
C -1.095 1.422 -0.373
C -0.353 0.219 0.170
C -0.893 -1.053 -0.474
O -0.628 -1.612 -1.525
O -1.755 -1.477 0.449
O 1.033 0.466 -0.111
C 1.848 -0.516 0.458
H -0.816 2.323 0.177
H -2.172 1.278 -0.272
H -0.866 1.591 -1.436
H -1.248 -0.618 1.090
H 1.693 -0.573 1.542
H 2.886 -0.248 0.250
H 1.648 -1.505 0.030

14
product, 35.6 kcal/mol relative to the reactant
C -1.013 1.366 0.170
C -0.295 0.104 -0.178
C -0.812 -1.162 -0.366
O -0.266 -2.157 -0.880
O -2.127 -1.394 0.136
O 0.995 0.379 -0.692
C 1.996 -0.357 -0.033
H -0.592 1.879 1.045
H -2.074 1.206 0.371
H -0.964 2.086 -0.661
H -2.362 -0.626 0.660
H 2.013 -0.119 1.038
H 2.954 -0.078 -0.479
H 1.829 -1.430 -0.156

Changing bonds at start, saddle and product (Å; atoms numbered as listed): C2–H11 1.10, 1.53, 2.35; O5–H11 2.49, 1.19, 0.96